Computed activation energies (gas phase, electronic energies; relative to separate molecules; closed-shell steps only; from a machine-learned potential)

Reactant: C/C(O)=C(/P)Br.OC(=S)/C=C/S
Product: CC(=O)[C@@](P)(Br)[C@](O)(S)/C=C/S
Barrier: 90 ± 4 kJ/mol

Reactant: C/C(O)=C(/P)Br.OC(=S)/C=C/S
Product: C[C@](O)([C@H](C=S)C(O)=S)[C@@H](P)Br
Barrier: 91 ± 4 kJ/mol

Reactant: C/C(O)=C(/P)Br.OC(=S)/C=C/S
Product: CC(=O)[C@@](P)(Br)[C@@H](S)CC(O)=S
Barrier: 123 ± 4 kJ/mol

Reactant: C/C(O)=C(/P)Br.OC(=S)/C=C/S
Product: C=C(O)[C@@](P)(Br)[C@@H](CS)C(O)=S
Barrier: 162 ± 4 kJ/mol

Reactant: CC/N=C(\Cl)C1CN1
Product: C=[NH+][CH-]/C(Cl)=N/CC
Barrier: 173 ± 2 kJ/mol

Reactant: CC/N=C(\Cl)C1CN1
Product: CCN=C=C1CN1.Cl
Barrier: 212 ± 2 kJ/mol

Reactant: CC/N=C(\Cl)C1CN1
Product: CCN[C@@]1(Cl)[C@H]2CN21
Barrier: 226 ± 2 kJ/mol

Reactant: CC/N=C(\Cl)C1CN1
Product: CCN/C(Cl)=C1\CN1
Barrier: 303 ± 2 kJ/mol

Reactant: N#CCC([O-])C(=O)CCN
Product: N#CCC(O)/C([O-])=C/CN
Barrier: 93 ± 3 kJ/mol

Reactant: N#CCC([O-])C(=O)CCN
Product: N#C[CH-]C(O)C(=O)CCN
Barrier: 151 ± 3 kJ/mol

Reactant: N#CCC([O-])C(=O)CCN
Product: N#CC/C(O)=C(\[O-])CCN
Barrier: 205 ± 3 kJ/mol

Reactant: C/C(N)=C\CO.Cl[C@@]12C=C[C@@H]1S2
Product: CC(=N)[C@H](CO)[C@H]1C[C@@H]2S[C@@]21Cl
Barrier: 67 ± 4 kJ/mol

Reactant: C/C(N)=C\CO.Cl[C@@]12C=C[C@@H]1S2
Product: C/C(N)=C\CO[C@H]1C[C@@]2(Cl)S[C@@H]12
Barrier: 190 ± 4 kJ/mol

Reactant: CCC([O-])C(C)=O
Product: C=C([O-])C(O)CC
Barrier: 64 ± 1 kJ/mol

Reactant: CCC([O-])C(C)=O
Product: C[CH-]C(O)C(C)=O
Barrier: 162 ± 1 kJ/mol

Reactant: CCC([O-])C(C)=O
Product: CC/C(O)=C(/C)[O-]
Barrier: 179 ± 1 kJ/mol

Reactant: C[C@@H]1CN(C)[C@@](O)(C#N)O1
Product: CNCC(C)OC(=O)C#N
Barrier: 149 ± 3 kJ/mol

Reactant: C[C@@H]1CN(C)[C@@](O)(C#N)O1
Product: CC(O)CN(C)C(=O)C#N
Barrier: 184 ± 3 kJ/mol

Reactant: C[C@@H]1CN(C)[C@@](O)(C#N)O1
Product: C[C@@H]1CN2CN[C][C@@]2(O)O1
Barrier: 313 ± 3 kJ/mol

Reactant: C[C@@H]1CN(C)[C@@](O)(C#N)O1
Product: C=CCN(C)C(O)(O)C#N
Barrier: 318 ± 3 kJ/mol

Reactant: CC1CN1OON
Product: CC1CN1[O-].[NH2+]=O
Barrier: 28 ± 2 kJ/mol

Reactant: N[C@@H](C1CC1)[Si@@H](O)S
Product: NCC1CC1.O[SiH]=S
Barrier: 211 ± 2 kJ/mol

Reactant: N[C@@H](C1CC1)[Si@@H](O)S
Product: O[SiH]([S-])[NH2+]CC1CC1
Barrier: 223 ± 2 kJ/mol

Reactant: N[C@@H](C1CC1)[Si@@H](O)S
Product: NCC1CC1.O=[SiH]S
Barrier: 289 ± 2 kJ/mol

Reactant: N[C@@H](C1CC1)[Si@@H](O)S
Product: C=CC[C@H](N)[Si@@H](O)S
Barrier: 292 ± 9 kJ/mol

Reactant: N[C@@H](C1CC1)[Si@@H](O)S
Product: NC1[C@H]2C[C@H]12.O[SiH2]S
Barrier: 391 ± 2 kJ/mol

Reactant: N[C@@H](C1CC1)[Si@@H](O)S
Product: C1CC1.N=C[SiH](O)S
Barrier: 435 ± 2 kJ/mol

Reactant: C#CSC#C/C(C)=N\C=N
Product: C#CSC1=C=C(C)N=CN1
Barrier: 96 ± 3 kJ/mol

Reactant: C#CSC#C/C(C)=N\C=N
Product: C#CS[C]/C=C(\C)N=C=N
Barrier: 170 ± 3 kJ/mol

Reactant: C#CCCC(=O)C[O-]
Product: [CH-]=C=CCC(=O)CO
Barrier: 35 ± 1 kJ/mol

Reactant: C#CCCC(=O)C[O-]
Product: O=C1CC[C-]=COC1
Barrier: 59 ± 1 kJ/mol

Reactant: C#CCCC(=O)C[O-]
Product: [CH-]=C1CCC(=O)CO1
Barrier: 62 ± 1 kJ/mol

Reactant: C#CCCC(=O)C[O-]
Product: C#CC/C=C(\[O-])CO
Barrier: 62 ± 1 kJ/mol

Reactant: C#CCCC(=O)C[O-]
Product: C#CCC/C([O-])=C\O
Barrier: 176 ± 1 kJ/mol

Reactant: CC(O)C#CN[SiH3]
Product: CC(O)/C=[C-]/[NH+]=[SiH2]
Barrier: 193 ± 2 kJ/mol

Reactant: CC(O)C#CN[SiH3]
Product: CC(O)C([SiH3])=C=N
Barrier: 195 ± 2 kJ/mol

Reactant: CC(O)C#CN[SiH3]
Product: CC=C=C=N.O[SiH3]
Barrier: 234 ± 2 kJ/mol

Reactant: CC(O)C#CN[SiH3]
Product: CC=C=C=N[SiH3].O
Barrier: 253 ± 2 kJ/mol

Reactant: CC(O)C#CN[SiH3]
Product: C#CN[SiH3].CC=O
Barrier: 294 ± 2 kJ/mol

Reactant: CC(O)C#CN[SiH3]
Product: CC(O)C=C=N[SiH3]
Barrier: 307 ± 2 kJ/mol

Reactant: CC(O)C#CN[SiH3]
Product: C.O=CC#CN[SiH3]
Barrier: 395 ± 2 kJ/mol

Reactant: [NH2+]=C(C#C/C(O)=C\Br)C1[BH2-]C1
Product: BC/C=C(\N)C#CC(=O)CBr
Barrier: 242 ± 3 kJ/mol